Calculated relative energies of isomers, kJ/mol (gas phase, electronic energies; best shapes found)

OC1=CC(=C=S)C=C1  0
O=C1[C@@H]2[C@@H]3[C@H]1[C@@]32C=S  208 ± 2
OC1=C[C@@H]2C(=C=S)[C@H]12  261 ± 2
[OH+]=C1C=CC1C#C[S-]  309 ± 9

---

CC(=O)P(C)CCNC=O  0
CPCCNC(=O)CC=O  17 ± 3
CP(CCN)/C(O)=C/C=O  64 ± 3
CC(=O)P(CC=O)CCN  70 ± 3
CP(CCN)C(=O)CC=O  79 ± 3

---

CN(C=C=C1S[SiH]1S)CS  0
CN1[C]C(C(=S)[SiH2]S)SC1  56 ± 3
CN(C#CC(=S)[SiH2]S)CS  64 ± 3

---

CCC1=C(C)CCNC1  0
C=NCC/C(C)=C\CC  73 ± 3
C=NCC(CC)C(=C)C  75 ± 3
C=N[C@@H]1[C@H](CC)C1(C)C  88 ± 3

---

C=C(OC)C(C)=S  0
C=C(S)C(=C)OC  16 ± 2
COC1=C(S)CC1  40 ± 2
C=C1SC1(C)OC  44 ± 2

---

CC(O)(F)Cl  0
CC(F)OCl  194 ± 1
FCCOCl  244 ± 1
CC(Cl)OF  371 ± 1

---

CC/C=C1/OCCS1  0
CCC#COCCS  175 ± 2
CCC1[C]OCCS1  209 ± 2

---

NCC1OCCC1=O  0
N/C=C1\OCCC1O  31 ± 2
CCO/C(C=O)=C\N  40 ± 2

---

C[C@]12C[C@@H]([SiH3])[C@H](P1)[C@H]2F  0
CC1=C(F)[C@@H](P)[C@H]([SiH3])C1  7 ± 3
C[C@H]1C[C@@H]([SiH3])[C@@H]2P[C@]12F  18 ± 3
C[C@@H]1C[C@H]2[SiH2][C@]1(F)[C@H]2P  46 ± 3
C/C(CC[SiH3])=C(\F)C=P  56 ± 3

---

CCOC(C)=C=CCl  0
CC#CC(Cl)OCC  8 ± 2
C#CC(C)(Cl)OCC  11 ± 2
C/C=[O+]/[C-](C)/C=C\Cl  110 ± 9